Calculated reaction path (gas phase, no zero-point energy; ±0.5 kcal/mol)

NOC/N=C/CO → OCC1NCON1

15
reactant, positions in Å
N 1.75 -1.41 0.82
O 0.46 -1.98 1.08
C -0.45 -0.93 1.24
N -0.70 -0.27 -0.03
C -0.38 0.95 -0.11
C -0.60 1.68 -1.40
O -1.14 0.85 -2.39
H 2.37 -1.98 1.38
H 1.95 -1.66 -0.15
H -1.37 -1.40 1.58
H -0.07 -0.23 1.99
H 0.05 1.51 0.73
H 0.36 2.09 -1.73
H -1.26 2.54 -1.21
H -1.25 -0.01 -1.97

15
transition state, 51 kcal/mol above the reactant
N 1.00 -0.66 0.30
O 0.52 -1.27 1.49
C -0.99 -1.04 1.28
N -1.07 -0.35 0.05
C 0.08 0.53 0.15
C 0.32 1.29 -1.13
O 0.13 0.48 -2.27
H 2.01 -0.62 0.38
H 0.12 -1.11 -0.43
H -1.48 -2.01 1.24
H -1.28 -0.48 2.17
H 0.14 1.16 1.04
H 1.33 1.68 -1.18
H -0.37 2.14 -1.13
H -0.71 0.02 -2.12

15
product, -3 kcal/mol relative to the reactant
N 1.24 -0.50 0.44
O 0.65 -1.30 1.52
C -0.78 -1.17 1.36
N -1.02 -0.36 0.20
C 0.17 0.47 0.15
C 0.36 1.13 -1.20
O 0.09 0.25 -2.28
H 1.99 -0.03 0.94
H -0.98 -0.95 -0.62
H -1.22 -2.16 1.25
H -1.16 -0.69 2.26
H 0.09 1.24 0.93
H 1.40 1.44 -1.30
H -0.27 2.01 -1.25
H -0.82 0.39 -2.55

Changing bonds at start, saddle and product (Å; atoms numbered as listed): N1–H9 1.02, 1.23, 2.50; N1–C5 3.32, 1.51, 1.47; N4–H9 2.99, 1.49, 1.02


CCC[Si](C)(F)F → C=CC.C[SiH](F)F (loss of propene)

17
reactant, positions in Å
C 2.27 -0.31 0.48
C 1.28 0.77 0.88
C -0.19 0.30 0.83
Si -0.83 -0.20 -0.83
C -2.66 -0.33 -0.94
F -0.32 0.85 -1.91
F -0.20 -1.59 -1.26
H 3.29 0.04 0.60
H 2.13 -0.62 -0.55
H 2.14 -1.20 1.11
H 1.50 1.12 1.89
H 1.40 1.63 0.22
H -0.33 -0.54 1.51
H -0.84 1.10 1.19
H -3.04 -1.03 -0.20
H -3.13 0.64 -0.78
H -2.96 -0.69 -1.93

17
transition state, 85 kcal/mol above the reactant
C 1.99 -0.45 1.10
C 0.87 0.52 0.94
C -0.46 0.15 1.10
Si -0.32 0.25 -1.02
C -2.11 -0.27 -1.17
F -0.51 1.70 -1.69
F 0.31 -1.08 -1.68
H 2.88 -0.13 0.56
H 1.70 -1.44 0.75
H 2.22 -0.51 2.16
H 1.12 1.57 1.00
H 1.17 0.70 -0.77
H -0.70 -0.88 1.30
H -1.20 0.90 1.36
H -2.29 -1.25 -0.72
H -2.78 0.46 -0.70
H -2.37 -0.33 -2.23

17
product, 31 kcal/mol relative to the reactant
C 1.70 -0.49 1.67
C 0.56 0.45 1.88
C -0.72 0.09 1.94
Si -0.01 0.31 -2.28
C -1.65 -0.16 -1.61
F -0.16 1.60 -3.19
F 0.53 -0.85 -3.20
H 2.27 -0.23 0.78
H 1.34 -1.52 1.56
H 2.39 -0.46 2.51
H 0.81 1.50 1.99
H 1.01 0.60 -1.27
H -1.02 -0.95 1.83
H -1.51 0.81 2.10
H -1.57 -1.06 -1.00
H -2.05 0.63 -0.97
H -2.36 -0.34 -2.42

Bond lengths, start to saddle to product (Å; atoms in order): C2–H12 1.09, 1.74, 3.19; C3–Si4 1.85, 2.12, 4.28; Si4–H12 3.07, 1.57, 1.46


O=[N+]=O.S=C=NCOc1ccccc1 → N#[O+].[O-]N(C#[S+])COc1ccccc1 (substitution at oxygen)

21
reactant, positions in Å
C -1.37 -0.30 1.60
N -2.23 -0.95 0.66
C -3.43 -0.78 0.48
S -4.94 -0.65 0.15
O 0.00 -0.55 1.22
C 0.57 0.22 0.21
C 1.96 0.24 0.21
C 2.61 0.97 -0.77
C 1.87 1.67 -1.73
C 0.48 1.63 -1.71
C -0.19 0.89 -0.74
H -1.51 0.78 1.64
H -1.46 -0.74 2.59
H 2.50 -0.29 0.98
H 3.69 1.00 -0.78
H 2.38 2.24 -2.49
H -0.09 2.17 -2.45
H -1.27 0.85 -0.74
O 0.37 -2.37 -0.52
N -0.04 -2.46 0.55
O -0.38 -3.11 1.44

21
transition state, 21 kcal/mol above the reactant
C -1.15 -0.31 1.74
N -1.94 -1.21 0.81
C -3.12 -1.15 0.40
S -4.54 -1.09 -0.15
O 0.17 -0.39 1.44
C 0.66 0.36 0.37
C 2.05 0.37 0.26
C 2.64 1.08 -0.77
C 1.85 1.78 -1.68
C 0.47 1.75 -1.56
C -0.14 1.04 -0.53
H -1.59 0.68 1.61
H -1.30 -0.71 2.74
H 2.64 -0.17 0.99
H 3.72 1.09 -0.86
H 2.32 2.33 -2.49
H -0.14 2.29 -2.27
H -1.22 1.03 -0.47
O -0.03 -2.40 -0.76
N -0.45 -3.11 0.07
O -1.37 -2.80 0.91

21
product, 4 kcal/mol relative to the reactant
C -1.16 -0.43 1.87
N -1.72 -1.50 0.97
C -2.49 -1.29 -0.03
S -3.45 -1.07 -1.18
O 0.17 -0.26 1.62
C 0.55 0.45 0.48
C 1.89 0.31 0.13
C 2.38 0.98 -0.98
C 1.53 1.78 -1.74
C 0.20 1.92 -1.38
C -0.31 1.25 -0.26
H -1.78 0.46 1.73
H -1.26 -0.83 2.87
H 2.53 -0.31 0.75
H 3.42 0.88 -1.25
H 1.91 2.31 -2.60
H -0.46 2.55 -1.95
H -1.34 1.41 0.01
O 0.14 -2.31 -0.65
N 0.06 -3.08 0.16
O -1.30 -2.76 1.20

Changing bonds at start, saddle and product (Å; atoms numbered as listed): N20–O21 1.15, 1.28, 1.74; N2–O21 2.95, 1.69, 1.35